Loss of hydrogen fluoride, calculated reaction energy and barrier (gas phase, electronic energies; products apart; closed-shell steps only; machine-learned potential, ±2 kJ/mol)

(reaction energy, barrier; kJ/mol)
- OC(F)=C1CCCCC1 → F.O=C=C1CCCCC1: 39, 198
- CCN1[C@@H](C)NC[C@]1(C)F → CCN1C(C)=CNC1C.F: 78, 165
- C=N[C@@](C)(F)C(=O)[C@](C)(F)S → C=NC(C)(F)C(=O)C(C)=S.F: 50, 203
- CC(=O)C(F)CCS → CC(=O)/C=C/CS.F: 47, 264
- CCC1=NC[C@@H](F)C[C@]1(O)Cl → CCC1=NCC=CC1(O)Cl.F: 53, 276
- COCNC(F)C(C)(C)F → C=C(C)C(F)NCOC.F: 78, 256
- O=C=NCCF → C=CN=C=O.F: 44, 275
- CCC(F)=C=C(C)O → CC=C=C=C(C)O.F: 77, 263
- NC(F)([SiH2]O)N1CC1 → F.O[SiH2]C1=NCCN1: -87, 223
- CP[C@@]1(C)NOC[C@H]1F → CPC1(C)C=CON1.F: 43, 266
- CC1CC/C1=N/C(=O)F → CC1=C(N=C=O)CC1.F: 46, 198
- CC(CF)C(O)(Cl)Cl → C=C(C)C(O)(Cl)Cl.F: 55, 269
- N[C@@]1(CF)C[C@H]1F → C=CC(=N)CF.F: -18, 166
- C=C(F)C(CO)OC → C=C=C(CO)OC.F: 104, 335
- C=C1CP1C(C)(F)CO → C=C1CP1/C(C)=C/O.F: 33, 253
- OCCC1=C(F)C1 → C1CC2=C(C2)O1.F: 105, 278
- [N-]=[N+]=N/C=C/C(F)F → F.[N-]=[N+]=NC=C=CF: 159, 339
- O=C=NCC(F)F → F.O=C=N/C=C/F: 89, 301